Calculated reactions, lowest barriers found (gas phase, electronic energies; reactants and products apart; closed-shell steps only; from a machine-learned potential)

From COC(N)C#CC(C)C
* C=O.CC(C)C=C=CN, barrier 189 ± 3 kJ/mol; ΔE 54 ± 3 kJ/mol
* COC1[C-]=C(C(C)C)[NH2+]1, barrier 238 ± 3 kJ/mol; ΔE 230 ± 3 kJ/mol
* CC(C)=C=C=CN.CO, barrier 284 ± 3 kJ/mol; ΔE 91 ± 3 kJ/mol
* C#CC(N)OC.C=CC, barrier 463 ± 3 kJ/mol; ΔE 121 ± 3 kJ/mol

* * *

From [BH3-]OC(/C=C/C(C)=O)=[O+]\C
* BO/C(=C\CC(C)=O)OC, barrier 89 ± 3 kJ/mol; ΔE -88 ± 3 kJ/mol

* * *

From COC(N)(O)CBr
* CO.NC(=O)CBr, barrier 151 ± 2 kJ/mol; ΔE -2 ± 2 kJ/mol
* COC(=O)CBr.N, barrier 155 ± 2 kJ/mol; ΔE -7 ± 2 kJ/mol
* Br.COC(=O)CN, barrier 167 ± 2 kJ/mol; ΔE -1 ± 2 kJ/mol
* CO.N=C(O)CBr, barrier 217 ± 2 kJ/mol; ΔE 48 ± 2 kJ/mol
* COC(=N)CBr.O, barrier 218 ± 2 kJ/mol; ΔE 31 ± 2 kJ/mol

* * *

From CCC[C@@]12CNC[C@@H]1NC=N2
* CCCC1(CNC)C=NC=N1, barrier 373 ± 3 kJ/mol; ΔE 70 ± 3 kJ/mol
* CCC[C@]1(C=N)N=CN[C@H]1C, barrier 376 ± 9 kJ/mol; ΔE 32 ± 3 kJ/mol
* CCCC1(NC=N)C=CNC1, barrier 412 ± 3 kJ/mol; ΔE 56 ± 3 kJ/mol

* * *

From CC(=O)OCC(=O)F.[CH2-][S+](C)C
* C[S+](C)CC(C)([O-])OCC(=O)F, barrier 38 ± 4 kJ/mol; ΔE -40 ± 4 kJ/mol
* [CH2-][S+](C)CC(O)(F)COC(C)=O, barrier 345 ± 4 kJ/mol; ΔE -23 ± 4 kJ/mol

* * *

From O[C@@H]1C[C@H]1C(=S)OCCl
* O=CC/C=C(/S)OCCl, barrier 171 ± 3 kJ/mol; ΔE -8 ± 3 kJ/mol
* O=CCCC(=S)OCCl, barrier 189 ± 9 kJ/mol; ΔE -62 ± 3 kJ/mol
* OC1CC=C(OCCl)S1, barrier 190 ± 3 kJ/mol; ΔE -40 ± 3 kJ/mol
* O/C=C/C=C(\S)OCCl, barrier 190 ± 3 kJ/mol; ΔE 21 ± 3 kJ/mol
* O.S=C(OCCl)C1=CC1, barrier 320 ± 3 kJ/mol; ΔE 167 ± 3 kJ/mol
* O=CCl.O[C@@H]1C[C@H]1C=S, barrier 330 ± 3 kJ/mol; ΔE 63 ± 3 kJ/mol

* * *

From OCON(CP)CBr
* C=O.ON(CP)CBr, barrier 221 ± 2 kJ/mol; ΔE 79 ± 2 kJ/mol
* OCO.P/C=N/CBr, barrier 246 ± 2 kJ/mol; ΔE -64 ± 2 kJ/mol
* O=CO.PCNCBr, barrier 338 ± 2 kJ/mol; ΔE -170 ± 2 kJ/mol

* * *

From CONC(N)F
* CONC=N.F, barrier 150 ± 2 kJ/mol; ΔE 57 ± 2 kJ/mol
* CO/N=C/N.F, barrier 158 ± 2 kJ/mol; ΔE 25 ± 2 kJ/mol
* CO/N=C/F.N, barrier 259 ± 2 kJ/mol; ΔE 70 ± 2 kJ/mol